Loss of ammonia: 10 computed examples (electronic energies, gas phase; products apart; closed-shell steps only; from a machine-learned potential, ±2 kJ/mol)

(reaction energy, barrier; kJ/mol)
- CCO[C@](N)(CS)[C@H](C)CF → CCO/C(CS)=C(/C)CF.N: 82, 311
- CCC1(N)CCCO1 → CCC1=CCCO1.N: 74, 300
- CS[C@](N)(O)[C@@H](C)N → C=CC(N)(O)SC.N: 84, 320
- CC/C=C(/CN)CO → C=C(/C=C/C)CO.N: 36, 323
- NC1C=CC=CC1 → N.c1ccccc1: -84, 217
- C#CC(C)(N)CC → C#C/C(C)=C\C.N: 48, 316
- CC(C)(N)CC(O)P → C=C(C)CC(O)P.N: 68, 296
- CCC1(N)CCCO1 → C/C=C1/CCCO1.N: 74, 322
- CN1CSC=C1CON → CN1CSC=C1C=O.N: -154, 279
- CNBC(C)(N)SC → C=C(BNC)SC.N: 52, 309